Loss of methanethiol: 10 computed examples (gas phase, electronic energies; products apart; closed-shell steps only; machine-learned potential)

barrier, reaction energy in kJ/mol
COC(=C=N)N(C)SC → C/N=C(\C#N)OC.CS: 170 ± 9, -126 ± 3
CSSCC(O)BO → CS.OBC(O)C=S: 295 ± 2, 100 ± 2
CSC(=O)CCC(=O)C(F)(F)F → CS.O=C=CCC(=O)C(F)(F)F: 287 ± 4, 164 ± 4
CSC1CBCN1 → B1C=CNC1.CS: 169 ± 2, 23 ± 2
CSC(=O)CCC=O → CS.O=C=CCC=O: 289 ± 2, 156 ± 2
C=NOCC(N)(NC)SC → C=NOCC(=N)NC.CS: 150 ± 3, 35 ± 3
C=COC(S)CS → C=COC=S.CS: 343 ± 9, 63 ± 2
CSC(O)/C=C(\C)[SiH3] → C/C([SiH3])=C\C=O.CS: 194 ± 2, 53 ± 2
CCCC(=S)C(O)(CC)CS → CCCC(=S)C(=O)CC.CS: 371 ± 3, 52 ± 3
CSC1CBCN1 → B1CC=NC1.CS: 184 ± 2, 72 ± 2